Calculated relative energies of isomers, eV (gas phase, electronic energies; best shapes found)

| isomer | energy |
|---|---|
| C=C(C)OC/C(C)=C/C | 0.00 |
| C=C(C)OC/C(C)=C\C | 0.03 ± 0.02 |
| C=CC(C)(CO)C(=C)C | 0.05 ± 0.02 |
| C=CC1(C)COC1(C)C | 0.19 ± 0.02 |

| isomer | energy |
|---|---|
| F[C@@H](Cl)C[C@]1(CBr)PS1 | 0.00 |
| F[C@@H](Cl)C[C@@]1(CBr)PS1 | 0.04 ± 0.03 |
| F[C@@H](Cl)C[C@H]1[C@H](Br)P1S | 0.21 ± 0.03 |
| F[C@@H](Cl)C[C@@H]1[C@@H](Br)P1S | 0.24 ± 0.03 |
| FC(Cl)C/C(=C/Br)PS | 0.35 ± 0.03 |
| FC(CCl)/C(=C/Br)PS | 0.43 ± 0.03 |

| isomer | energy |
|---|---|
| FC1S[N-][NH+]=C1SS | 0.00 |
| N=[NH+]/C(SS)=C(/F)[S-] | 0.04 ± 0.02 |
| FC1=C(SS)NNS1 | 0.45 ± 0.02 |

| isomer | energy |
|---|---|
| C=C=C(C=C=O)C1NCSN1 | 0.00 |
| C#COCC#CC1NCSN1 | 2.18 ± 0.03 |
| C#COCC#C/C=N/SCN | 2.21 ± 0.03 |
| C#COCC#CC(N=C)NS | 2.75 ± 0.03 |

| isomer | energy |
|---|---|
| CC[C@@]1(C)CC[C@@H](O)[C@@H]1C[SiH3] | 0.00 |
| CC/C(C)=C(\C[SiH3])C(O)CC | 0.60 ± 0.03 |
| CC[C@@H](C)[C@@]1(C[SiH3])O[C@H]1CC | 0.93 ± 0.03 |
| CC[C@@H](C)[C@@]1([C@H](O)CC)C[SiH2]1 | 1.18 ± 0.03 |

| isomer | energy |
|---|---|
| CC(=O)C(C)(O)CC=S | 0.00 |
| CC(=S)C(C)(O)CC=O | 0.04 ± 0.03 |
| C[C@@]12O[C@@H](C[C@@]1(C)O)S2 | 0.45 ± 0.03 |

| isomer | energy |
|---|---|
| C=C1[C@H]([C@@H](Cl)Br)CCN1C | 0.00 |
| CC[C@@H]1/C(=N\CBr)C[C@H]1Cl | 0.40 ± 0.03 |
| C=NC(=C)[C@@H](CC)[C@@H](Cl)Br | 0.48 ± 0.03 |
| CC[C@H](C1=NCC1)[C@@H](Cl)Br | 0.54 ± 0.03 |

| isomer | energy |
|---|---|
| ClC1=C=NPC=CC1 | 0.00 |
| C=C=CPN=C=CCl | 0.75 ± 0.02 |
| C=CC1PN1C#CCl | 1.51 ± 0.02 |
| C=CC1P=[N+]1/[C-]=C/Cl | 1.70 ± 0.02 |
| C=CC=[PH]=NC#CCl | 1.74 ± 0.02 |
| C=CC1N=C=C(Cl)P1 | 1.90 ± 0.09 |
| C=C[CH-][N+](=P)C#CCl | 2.05 ± 0.09 |

| isomer | energy |
|---|---|
| C=NCCC(=S)/C(O)=N/C | 0.00 |
| C=NCSC(=C)/C(O)=N/C | 0.19 ± 0.03 |
| C=[NH+]C/C=C([S-])\C(O)=N\C | 1.13 ± 0.03 |

| isomer | energy |
|---|---|
| C/C=C(\O)C(=O)SC | 0.00 |
| CS/C(O)=C(/C)C=O | 0.54 ± 0.02 |
| CS[C@@]1(O)C(=O)[C@@H]1C | 1.80 ± 0.02 |